Isomers by computed energy, kcal/mol (gas phase, electronic energies; best shapes found; ±0.5 kcal/mol)

isomer,energy
CC(C)/C=C/O[SiH3],0.0
CC(C)C([SiH3])C=O,12.2
CC(C)/C([SiH3])=C/O,18.5
CC(C)O/C=C\[SiH3],24.2